Computed reactions, easiest found (gas phase, electronic energies; products apart; closed-shell steps only; from a machine-learned potential)

Reactant: CN[C@@H]1NCC[C@H]1C
Product: CC1C=NCC1.CN
Barrier: 239 ± 2 kJ/mol
Reaction energy: 48 ± 2 kJ/mol

Reactant: CN[C@@H]1NCC[C@H]1C
Product: C/N=C/C(C)CCN
Barrier: 289 ± 2 kJ/mol
Reaction energy: 23 ± 2 kJ/mol

Reactant: CN[C@@H]1NCC[C@H]1C
Product: C/N=C\C(C)CCN
Barrier: 306 ± 2 kJ/mol
Reaction energy: 35 ± 2 kJ/mol

* * *

Reactant: COC(Cl)(C#CCl)CCl
Product: CO/C(C#CCl)=C\Cl.Cl
Barrier: 169 ± 3 kJ/mol
Reaction energy: 68 ± 3 kJ/mol

Reactant: COC(Cl)(C#CCl)CCl
Product: COC(=C=C(Cl)Cl)CCl
Barrier: 169 ± 3 kJ/mol
Reaction energy: 0 ± 3 kJ/mol

Reactant: COC(Cl)(C#CCl)CCl
Product: CO/C(C#CCl)=C/Cl.Cl
Barrier: 173 ± 3 kJ/mol
Reaction energy: 67 ± 3 kJ/mol

Reactant: COC(Cl)(C#CCl)CCl
Product: C=O.ClC=C=C(Cl)CCl
Barrier: 208 ± 3 kJ/mol
Reaction energy: 31 ± 3 kJ/mol

Reactant: COC(Cl)(C#CCl)CCl
Product: CO.ClC#C/C(Cl)=C\Cl
Barrier: 320 ± 3 kJ/mol
Reaction energy: 78 ± 3 kJ/mol

Reactant: COC(Cl)(C#CCl)CCl
Product: COC1(Cl)CC1=C(Cl)Cl
Barrier: 328 ± 9 kJ/mol
Reaction energy: 5 ± 3 kJ/mol

* * *

Reactant: CC[C@@](C)(C#CN)[C@H](O)S
Product: CCC(C)=C=CN.OC=S
Barrier: 154 ± 3 kJ/mol
Reaction energy: 32 ± 3 kJ/mol

Reactant: CC[C@@](C)(C#CN)[C@H](O)S
Product: CCC(C)(C#CN)C=S.O
Barrier: 164 ± 3 kJ/mol
Reaction energy: 58 ± 3 kJ/mol

Reactant: CC[C@@](C)(C#CN)[C@H](O)S
Product: CCC(C)=C=CN.O=CS
Barrier: 188 ± 3 kJ/mol
Reaction energy: 28 ± 3 kJ/mol

Reactant: CC[C@@](C)(C#CN)[C@H](O)S
Product: CCC(C)(C#CN)C=O.S
Barrier: 203 ± 3 kJ/mol
Reaction energy: 50 ± 3 kJ/mol

Reactant: CC[C@@](C)(C#CN)[C@H](O)S
Product: CC[C@@]1(C)C=C(N)S[C@H]1O
Barrier: 235 ± 9 kJ/mol
Reaction energy: -150 ± 3 kJ/mol

Reactant: CC[C@@](C)(C#CN)[C@H](O)S
Product: C=C.CC(=C=CN)C(O)S
Barrier: 248 ± 3 kJ/mol
Reaction energy: 99 ± 3 kJ/mol

Reactant: CC[C@@](C)(C#CN)[C@H](O)S
Product: CCC(C)C#CN.OC=S
Barrier: 300 ± 3 kJ/mol
Reaction energy: 48 ± 3 kJ/mol